Lowest calculated barriers found (gas phase, electronic energies; products apart; ±0.6 kcal/mol)

From O=C(CO)/N=C\O

| product | barrier (kcal/mol) | reaction energy (kcal/mol) | kind |
|---|---|---|---|
| O=C/N=C(\O)CO | 4 | 1 | [1,5] hydrogen shift |
| O.O=C1COC=N1 | 58 | 9 | loss of water |

From CC(=S)C(=S)C(=S)S

| product | barrier (kcal/mol) | reaction energy (kcal/mol) | kind |
|---|---|---|---|
| CC(=S)C1(S)SC1=S | 20 | 5 |  |
| CC1(S)SC(=S)C1=S | 26 | -6 |  |
| C=C1SC(S)(S)C1=S | 38 | 5 |  |

From CC[C@@H]1CO[C@@]1(S)NC

| product | barrier (kcal/mol) | reaction energy (kcal/mol) | kind |
|---|---|---|---|
| CCC(CO)C(=S)NC | 25 | -27 |  |
| CC[C@@H]1CO[C@@]1([S-])[NH2+]C | 30 | 16 | [1,3] hydrogen shift |
| CCC1CO/C1=N/C.S | 34 | 9 | loss of hydrogen sulfide |
| C=O.CC/C=C(\S)NC | 36 | 14 | retro-[2+2] cycloaddition |
| C=CCC.CNC(=O)S | 57 | -13 | retro-[2+2] cycloaddition |